Isomers, calculated energies in kcal/mol (electronic energies, gas phase; best shapes found; machine-learned potential, ±0.6 kcal/mol)

| isomer | energy |
|---|---|
| C=C1CSC(F)=C1S | 0.0 |
| FC(=S)C(S)=C1CC1 | 25.8 |
| CCC1=C(C(F)=S)S1 | 33.9 |
| F/C(S)=C1/SC12CC2 | 42.2 |
| FC1(S)SC1=C1CC1 | 46.2 |
| FC1(S)C(=S)C12CC2 | 49.0 |
| F/C(S)=C(\S)C1=CC1 | 50.3 |